Calculated relative energies of isomers, kcal/mol (gas phase, no zero-point energy; best shapes found; machine-learned potential, ±0.6 kcal/mol)

| isomer | energy |
|---|---|
| C=C1N=C(CC)CS1 | 0.0 |
| CC/C(C)=N/C=C=S | 28.2 |
| C=C(CC)N1CC1=S | 40.1 |
| CCC1=NC[C]SC1 | 50.1 |

---

| isomer | energy |
|---|---|
| CC1=NCC[C@](O)(SS)[C@H]1O | 0.0 |
| CC1=CC(O)(SS)CCN1O | 35.2 |
| C[C@]12C[C@](O)(SS)CCN1O2 | 41.1 |
| CC1=[N+](O)CCC([O-])(SS)C1 | 68.5 |

---

| isomer | energy |
|---|---|
| CSC1=CCSC(Cl)C1=O | 0.0 |
| C=C/C(SC)=C(/O)C(=S)Cl | 21.7 |
| C=CC(SC)C(=O)C(=S)Cl | 21.9 |

---

| isomer | energy |
|---|---|
| O=C1CN2CCC(S)=C12 | 0.0 |
| O=C1CC(S)=C1N1CC1 | 11.8 |
| CC(=S)C(=C=O)N1CC1 | 14.3 |
| C=C(S)C(=C=O)N1CC1 | 23.1 |
| O=C1[C@@]2(N3CC3)C[C@@]12S | 35.8 |
| C=C([S-])C(C#[O+])N1CC1 | 58.7 |

---

| isomer | energy |
|---|---|
| CN[C@]1(N)OC[C@@H](N)O1 | 0.0 |
| CNC(=N)ONCCO | 36.8 |
| CNC(=N)OCCNO | 37.4 |
| C/N=C(\N)ONCCO | 37.5 |
| CNC1(N)OCCNO1 | 38.7 |
| C/N=C(/N)ONCCO | 43.8 |
| C/N=C(/N)OCCNO | 45.8 |

---

| isomer | energy |
|---|---|
| C=C/C=C(\C)NO | 0.0 |
| C=C(/C=C/C)NO | 0.3 |
| C/C=C/C1(C)NO1 | 4.8 |
| CC[C@H]1N2O[C@@]12C | 23.9 |